Isomers, calculated energies in kcal/mol (gas phase, electronic energies; best shapes found; from a machine-learned potential, ±0.7 kcal/mol)

| isomer | energy |
|---|---|
| CC(=O)CC(/C=C\O)ON=O | 0.0 |
| CC(=O)C/C=C/C(O)ON=O | 2.2 |
| CC(=O)C/C=C/C(O)[N+](=O)[O-] | 2.4 |
| CC(=O)CC(/C=C/O)ON=O | 3.4 |
| CC(=O)CC1=CC(O)N(O)O1 | 5.6 |

---

| isomer | energy |
|---|---|
| CC(=O)CCS | 0.0 |
| CC1CSCO1 | 6.6 |
| C=C(C)OCS | 21.6 |

---

| isomer | energy |
|---|---|
| N=C/C=N/C(C=O)PCN | 0.0 |
| NC=C=NC(C=O)PCN | 17.2 |
| NC=C=N[C@H]1[C@H](O)P1CN | 26.1 |
| N=C[C]NC(C=O)PCN | 36.3 |

---

| isomer | energy |
|---|---|
| CO/C=C/C(C)[Si](C)(C)O | 0.0 |
| COCC(C=O)[Si](C)(C)C | 23.5 |
| CO/C=C/C(O)[Si](C)(C)C | 35.0 |
| COC[C@H]1O[C@@H]1[Si](C)(C)C | 48.2 |
| COC[C@H]1O[C@H]1[Si](C)(C)C | 50.0 |